[R]C(N)(O)CSC (loss of ammonia): computed barriers for 6 substituents R (gas phase, electronic energies; products apart; lowest routes found)

R = fluoro: CSCC(N)(O)F → CSCC(=O)F.N

barrier, reaction energy (kJ/mol)
- 4-fluorophenyl  162 ± 4  31 ± 4
- H  178 ± 2  49 ± 2
- cyano  170 ± 2  46 ± 2
- fluoro  169 ± 2  35 ± 2
- 4-cyanophenyl  174 ± 4  35 ± 4
- 2-hydroxyethyl  162 ± 3  30 ± 3